Calculated start, saddle point and product (gas phase, electronic energies; ±2 kJ/mol)

C=C(N)C(Cl)N=C=O → NC1(Cl)C=NC(=O)C1

Reactant (Å):
C 1.400 0.600 0.071
C 0.590 -0.446 -0.114
N 0.991 -1.781 -0.057
C -0.841 -0.295 -0.559
Cl -1.915 -1.159 0.627
N -1.270 1.046 -0.731
C -1.553 1.900 0.081
O -1.865 2.807 0.741
H 2.427 0.449 0.372
H 1.069 1.607 -0.114
H 1.916 -1.903 0.321
H 0.326 -2.379 0.411
H -0.992 -0.829 -1.491

Transition state (Å), 103 kJ/mol above it:
C 1.007 0.785 -0.113
C 0.388 -0.472 -0.108
N 0.784 -1.538 0.542
C -1.004 -0.383 -0.709
Cl -2.063 -1.699 0.052
N -1.475 0.906 -0.441
C -0.584 1.625 0.188
O -0.494 2.681 0.736
H 1.832 0.958 0.570
H 1.112 1.271 -1.076
H 1.701 -1.585 0.948
H 0.109 -2.266 0.732
H -1.032 -0.668 -1.760

Product (Å), at -24 kJ/mol:
C 0.550 0.652 0.668
C 0.004 -0.620 0.046
N 0.965 -1.400 -0.636
C -1.050 -0.082 -0.898
Cl -0.943 -1.580 1.308
N -1.259 1.175 -0.877
C -0.366 1.739 0.109
O -0.365 2.894 0.411
H 0.533 0.660 1.752
H 1.563 0.843 0.318
H 1.702 -1.712 -0.017
H 0.550 -2.210 -1.076
H -1.603 -0.746 -1.551

Bond lengths, start to saddle to product (Å; atoms in order): C4–Cl5 1.82, 1.85, 2.67; C1–C7 3.23, 1.83, 1.53; C2–Cl5 2.71, 2.74, 1.85